Computed activation energies (gas phase, electronic energies; relative to the pair in contact; from a machine-learned potential, ±0.7 kcal/mol)

From BrC1C=CCC1.CC(=O)[O-]

| product | barrier (kcal/mol) | kind |
|---|---|---|
| CC(=O)OC1C=CCC1.[Br-] | 10 | substitution at carbon |
| C1=CCC=C1.CC(=O)O.[Br-] | 20 | loss of bromide |
| C=C([O-])O[C@@H]1CCC[C@H]1Br | 53 | addition |

---

From O=CC1C=CCC1.[N-]=[N+]=[N-]

| product | barrier (kcal/mol) | kind |
|---|---|---|
| O=C[C@@H]1CC[C@@H]2[N-]N=N[C@H]12 | 24 | [3+2] cycloaddition |

---

From C=[O+]C.FC(F)(F)C1C=CCC1

| product | barrier (kcal/mol) | kind |
|---|---|---|
| C=[O+]C[C@@H]1CCC[C@H]1C(F)(F)F | 2 | addition |
| C/[O+]=C\[C@@H]1CC[C@H](C(F)(F)F)C1 | 9 | addition |
| C=O.CF.F[C+](F)C1C=CCC1 | 57 | loss of fluoromethane |

---

From C=[O+]C.CC1C=CCC1

| product | barrier (kcal/mol) | kind |
|---|---|---|
| C[OH+]C[C@@H]1C=CC[C@H]1C | 4 | addition |
| COCC1C[CH+]CCC1 | 32 |  |

---

From COC1C=CCC1.O=[N+]=O

| product | barrier (kcal/mol) | kind |
|---|---|---|
| C1=CCC[CH+]1.CO[N+](=O)[O-] | 3 | substitution at oxygen |

---

From C=[NH2+].OC1C=CCC1

| product | barrier (kcal/mol) | kind |
|---|---|---|
| [NH3+]C[C@@H]1C=CC[C@H]1O | 8 | addition |
| [NH2+]=C[C@@H]1CCC[C@H]1O | 11 | addition |
| [NH3+]CC1C=C(O)CC1 | 12 | addition |
| C=[NH+][C@@H]1CCC[C@H]1O | 33 | addition |

---

From C[S-].ClC1C=CCC1

| product | barrier (kcal/mol) | kind |
|---|---|---|
| CSC1C=CCC1.[Cl-] | 7 |  |
| C1=CCC=C1.CS.[Cl-] | 13 | loss of chloride |

---

From O=CC1C=CCC1.O=[N+]=O

| product | barrier (kcal/mol) | kind |
|---|---|---|
| O=C[C@@H]1CC=C[C@@H]1[N+](=O)O | 5 | addition |